Easiest reactions found, calculated (electronic energies, gas phase; products apart)

{
  "reactant": "CCC(C)(NC)/C(N)=C/CO",
  "reactions_kcal_mol": [
    {
      "product": "C=CC(=N)C(C)(CC)NC.O",
      "barrier": 36.0,
      "reaction_energy": 11.0,
      "error": 0.8,
      "type": "loss of water"
    },
    {
      "product": "CCC(C)(NC)C(=N)CCO",
      "barrier": 57.9,
      "reaction_energy": -2.3,
      "error": 0.8
    }
  ]
}

{
  "reactant": "CCC(C)(N=S)OCO",
  "reactions_kcal_mol": [
    {
      "product": "CCC(C)(NS)OC=O",
      "barrier": 24.1,
      "reaction_energy": -37.4,
      "error": 2.1
    },
    {
      "product": "C/C(=N\\S)OCO.C=C",
      "barrier": 28.9,
      "reaction_energy": 3.0,
      "error": 2.1,
      "type": "loss of ethylene"
    },
    {
      "product": "C=O.CC/C(C)=N\\SO",
      "barrier": 38.2,
      "reaction_energy": 3.7,
      "error": 2.1,
      "type": "loss of formaldehyde"
    },
    {
      "product": "CCC1(C)NSOCO1",
      "barrier": 42.8,
      "reaction_energy": -20.9,
      "error": 2.1
    },
    {
      "product": "C=O.CCC(C)(O)N=S",
      "barrier": 49.5,
      "reaction_energy": 12.6,
      "error": 2.1,
      "type": "loss of formaldehyde"
    }
  ]
}

{
  "reactant": "[BH3-][N+](=C)CCC=C",
  "reactions_kcal_mol": [
    {
      "product": "BN1CCCCC1",
      "barrier": 27.0,
      "reaction_energy": -51.7,
      "error": 0.5
    },
    {
      "product": "BN(C)CCC=C",
      "barrier": 32.2,
      "reaction_energy": -28.3,
      "error": 0.5,
      "type": "[1,3] hydrogen shift"
    },
    {
      "product": "CC1CC[N+]12[BH2-]C2",
      "barrier": 60.5,
      "reaction_energy": -2.4,
      "error": 0.5
    },
    {
      "product": "BN([CH])CCC=C.[H][H]",
      "barrier": 65.3,
      "reaction_energy": 59.7,
      "error": 0.5,
      "type": "loss of hydrogen"
    },
    {
      "product": "[BH3-][N+]1(C)CC1C=C",
      "barrier": 66.8,
      "reaction_energy": 12.5,
      "error": 2.1
    }
  ]
}